Loss of carbon monoxide, calculated reaction energy and barrier (gas phase, no zero-point energy; products apart, ions in contact; closed-shell steps only; machine-learned potential)

(reaction energy, barrier; kcal/mol)
CC1(C=O)SCNSC1=O → CC1(C=O)SCNS1.[C-]#[O+]: +7.9 ± 0.7, 59.7 ± 2.1
C=C(C=C=C=O)CCl → C#CC(=C)CCl.[C-]#[O+]: +3.9 ± 0.6, 79.6 ± 0.6
NN1N2OC(=C=O)N12 → N/N=N/N=C=O.[C-]#[O+]: -121.8 ± 0.6, 13.7 ± 2.1
CP(CN)OC=O → CP(O)CN.[C-]#[O+]: +7.9 ± 0.5, 67.2 ± 0.5
CC(=O)[n+]1ccccc1Br → C=[N+]1C=CCC=C1Br.[C-]#[O+]: +33.1 ± 0.7, 102.1 ± 0.7
CC[N+](C)(C)CC=O → CC[N+](C)(C)C.[C-]#[O+]: -8.3 ± 0.6, 88.2 ± 2.1
CC1C=NC(=O)C(=O)O1 → CC1C=NC(=O)O1.[C-]#[O+]: -8.2 ± 0.6, 47.2 ± 0.7